Loss of hydrogen bromide: 6 computed examples (electronic energies, gas phase; products apart; closed-shell steps only)

(barrier, reaction energy; kcal/mol)
C=CC=C=CC(C)(C)C(=O)Br → Br.CC1(C)C=C=CC=CC1=O: 63.2 ± 2.1, +21.4 ± 0.8
CO[C@]1(Br)[C@H](Cl)C[C@@]1(Br)C#N → Br.CO[C@@]1(Br)C(C#N)=C[C@H]1Cl: 59.1 ± 2.2, +17.6 ± 0.8
O=C(F)C1(Br)CCC1 → Br.O=C(F)C1=CCC1: 59.6 ± 0.6, +20.3 ± 0.6
C#CCC(Br)/N=C\C → Br.C#CC/C=N\C=C: 40.8 ± 0.6, +21.2 ± 0.6
Cl[C@]12O[C@H]1C[C@H](Br)S2 → Br.Cl[C@]12O[C@H]1C=CS2: 41.8 ± 0.6, +15.0 ± 0.6
CCCC(Br)N(C)C#N → Br.CC/C=C/N(C)C#N: 37.5 ± 0.6, +20.8 ± 0.7